Easiest reactions found, calculated (gas phase, no zero-point energy; products apart; machine-learned potential, ±0.6 kcal/mol)

reactant: CNC#COC(N)P
product: CNC=C=O.NC=P
barrier: 19.1 kcal/mol
reaction energy: -16.9 kcal/mol

reactant: CNC#COC(N)P
product: CNC=C=O.N=CP
barrier: 19.9 kcal/mol
reaction energy: -10.5 kcal/mol

reactant: NC(Cl)C1=CC=CNO1
product: N=C/C=C\C(=O)C(N)Cl
barrier: 10.4 kcal/mol
reaction energy: -40.1 kcal/mol

reactant: NC(Cl)C1=CC=CNO1
product: Cl.N=CC1=CC=CNO1
barrier: 24.6 kcal/mol
reaction energy: +12.6 kcal/mol